Lowest calculated barriers found (gas phase, no zero-point energy; reactants and products apart; closed-shell steps only)

From C[C@H](C1=NC1)[C@@H](C)C(C)(C)N
→ C[C@H]1[C@@H](C)C(C)(C)N[C@@]12CN2: barrier 37 ± 1 kcal/mol   ΔE -20 ± 1 kcal/mol
→ CC(C)=C(C)C(C)C1=NC1.N: barrier 75 ± 1 kcal/mol   ΔE 14 ± 1 kcal/mol  (loss of ammonia)
→ CCC(C)C(C)(C)NC1=NC1: barrier 89 ± 1 kcal/mol   ΔE -3 ± 1 kcal/mol
From CN/C(O)=C(/C)ON
→ C/N=C(\O)C(C)=O.N: barrier 16 ± 2 kcal/mol   ΔE -53 ± 1 kcal/mol  (loss of ammonia)
→ C[NH2+]/C([O-])=C(/C)ON: barrier 36 ± 1 kcal/mol   ΔE 14 ± 1 kcal/mol  ([1,3] hydrogen shift)
From C[C@](F)(Cl)[C@]1([C@](N)([SiH3])Cl)CS1
→ C[C@](F)(Cl)[C@]1([C@@H](N)[SiH2]Cl)CS1: barrier 16 ± 1 kcal/mol   ΔE -36 ± 1 kcal/mol
→ C=C(F)[C@]1([C@](N)([SiH3])Cl)CS1.Cl: barrier 53 ± 1 kcal/mol   ΔE 17 ± 1 kcal/mol  (loss of hydrogen chloride)
→ C=C(Cl)[C@]1([C@](N)([SiH3])Cl)CS1.F: barrier 68 ± 1 kcal/mol   ΔE 13 ± 1 kcal/mol  (loss of hydrogen fluoride)
→ C[C@@]1([C@@](C)(F)Cl)S[SiH2][C@]1(N)Cl: barrier 74 ± 2 kcal/mol   ΔE -24 ± 1 kcal/mol
From CC(=C=N)SS.O=C1SN2C=C1O2
→ C[C@](C#N)(SS)[C@@]1(O)SN2C=C1O2: barrier 20 ± 2 kcal/mol   ΔE -29 ± 2 kcal/mol  (addition)
From N[C@H]1CC[C@@](O)(Br)N1
→ Br.NC1CCC(=O)N1: barrier 39 ± 1 kcal/mol   ΔE -2 ± 1 kcal/mol  (loss of hydrogen bromide)
From O=N[C@H]1OCCB[C@H]2C[C@@H]21
→ C=C[C@H]1BCCO[C@@H]1N=O: barrier 26 ± 1 kcal/mol   ΔE -10 ± 1 kcal/mol
→ O=NC1CC/C=B\CCO1: barrier 43 ± 1 kcal/mol   ΔE 9 ± 1 kcal/mol
→ O=N/C1=C\CCBCCO1: barrier 54 ± 1 kcal/mol   ΔE 0 ± 2 kcal/mol
→ O/N=C1/OCCB[C@H]2C[C@H]12: barrier 64 ± 1 kcal/mol   ΔE -17 ± 1 kcal/mol  ([1,3] hydrogen shift)
→ C=CB[C@H]1C[C@@H]1[C@H](O)N=O: barrier 67 ± 1 kcal/mol   ΔE -4 ± 1 kcal/mol
From C/C=C(/C=N/C)CN
→ C=C/C(=C/NC)CN: barrier 43 ± 1 kcal/mol   ΔE 4 ± 1 kcal/mol
→ C/C=C/C=N/C.C=N: barrier 105 ± 1 kcal/mol   ΔE 23 ± 1 kcal/mol
From COCC1(C)CCCC1=O
→ C=C(CCCC=O)COC: barrier 81 ± 1 kcal/mol   ΔE 25 ± 1 kcal/mol
→ C=O.CC1(C)CCCC1=O: barrier 90 ± 2 kcal/mol   ΔE 9 ± 1 kcal/mol  (loss of formaldehyde)
→ C=CC(C)(COC)C(C)=O: barrier 92 ± 2 kcal/mol   ΔE 19 ± 1 kcal/mol
→ C=CC(C)(COC)C(=C)O: barrier 95 ± 2 kcal/mol   ΔE 29 ± 1 kcal/mol
→ C.C=O.CC1=CCCC1=O: barrier 96 ± 1 kcal/mol   ΔE 23 ± 1 kcal/mol
→ CCC1(CO)CCCC1=O: barrier 108 ± 2 kcal/mol   ΔE -9 ± 1 kcal/mol